Computed reactions, easiest found (gas phase, no zero-point energy; reactants and products apart; ±0.6 kcal/mol)

reaction, reaction energy, barrier (kcal/mol)
C=C1CC1(C)CC=S>>C=CSCC1=C(C)C1,13.8,36.0
C=C1CC1(C)CC=S>>C[C@]12C=CSC[C@@H]1C2,-4.4,54.6
C=C1CC1(C)CC=S>>C=C1C=C1C.C=CS,39.7,56.2
C=C1CC1(C)CC=S>>C=C1CC1=C.C=CS,35.8,56.5
CCC(Cl)(CO)NNP>>CC/C(CO)=N\NP.Cl,8.0,22.3
CCC(Cl)(CO)NNP>>CCC(Cl)(CO)[NH2+]N[PH-],46.1,49.8
CCC(Cl)(CO)NNP>>C=O.CCC(Cl)NNP,20.1,99.9
CC1=C(N2NO2)N1.O=C(Cl)CNS>>C[C@]1([C@@](O)(Cl)CNS)N=C1N1NO1,-44.7,9.8